Computed reactant, transition state and product (gas phase, no zero-point energy; machine-learned potential, ±0.6 kcal/mol)

FC(F)CCC(Cl)Cl → Cl.FC(F)C/C=C/Cl (loss of hydrogen chloride)

Reactant (Å):
C -0.500 -0.357 0.504
C 0.520 0.339 -0.387
C 0.760 -0.423 -1.671
Cl 1.835 0.497 -2.740
C -0.836 0.460 1.721
F 0.286 0.723 2.443
F -1.359 1.663 1.355
Cl 1.453 -2.029 -1.355
H -1.431 -0.531 -0.039
H -0.127 -1.324 0.839
H 0.162 1.331 -0.660
H 1.469 0.458 0.133
H -0.157 -0.593 -2.226
H -1.552 -0.024 2.384

Transition state (Å), 60.7 kcal/mol above it:
C -0.789 -0.208 0.311
C 0.345 0.362 -0.518
C 0.672 -0.309 -1.707
Cl 1.557 0.426 -2.917
C -0.916 0.523 1.622
F 0.261 0.509 2.289
F -1.226 1.830 1.390
Cl 2.446 -1.631 -0.256
H -1.746 -0.124 -0.205
H -0.596 -1.262 0.518
H 0.474 1.438 -0.532
H 1.358 -0.150 -0.055
H 0.369 -1.325 -1.913
H -1.684 0.107 2.272

Product (Å), at 13.8 kcal/mol:
C -0.951 -0.023 0.053
C -0.137 0.658 -1.003
C 0.720 -0.012 -1.765
Cl 1.652 0.749 -2.999
C -0.712 0.550 1.427
F 0.594 0.377 1.797
F -0.941 1.886 1.434
Cl 1.972 -2.463 0.785
H -2.017 0.090 -0.153
H -0.730 -1.089 0.089
H -0.263 1.724 -1.137
H 1.764 -1.287 1.243
H 0.902 -1.072 -1.672
H -1.330 0.097 2.200

Bond lengths, start to saddle to product (Å; atoms in order): C2–H12 1.09, 1.23, 3.53; C3–Cl8 1.78, 2.65, 3.75; Cl8–H12 2.90, 1.85, 1.28